Isomers, calculated energies in kJ/mol (electronic energies, gas phase; best shapes found)

| isomer | energy |
|---|---|
| C=C(C(C)=O)C(=O)OC | 0 |
| C=C(CC=O)C(=O)OC | 20 ± 2 |
| C=C(C(=O)OC)C1CO1 | 111 ± 2 |

| isomer | energy |
|---|---|
| C=C1CO[C@H](C)[C@]1(O)CCC | 0 |
| C=C1CO[C@H](C)[C@@]1(CC)OC | 50 ± 2 |
| C=COCC(=C)C(CC)OC | 127 ± 2 |

| isomer | energy |
|---|---|
| C=CC1(Cl)C=C1 | 0 |
| ClC1CC12C=C2 | 78 ± 2 |
| Cl[C@H]1C[C@H]2C=C12 | 152 ± 2 |

| isomer | energy |
|---|---|
| CC(C)C(=O)C(F)S | 0 |
| CC(C)C(=S)C(O)F | 6 ± 2 |
| CC(C)[C@]1(S)O[C@H]1F | 72 ± 2 |

| isomer | energy |
|---|---|
| C=C(C(C)=O)C1CO1 | 0 |
| C/C(=C\C=O)C1CO1 | 20 ± 1 |
| C=C([C@H]1CO1)[C@H]1CO1 | 129 ± 1 |

| isomer | energy |
|---|---|
| C=NC1=NCSCC1N | 0 |
| C=N/C(=N/C)C(=N)CS | 62 ± 3 |
| C=NC(N=C)=C(N)CS | 62 ± 3 |
| C=N/C(=N\C)C1(N)CS1 | 63 ± 3 |
| C=NC(=N/C)/C(N)=C\S | 64 ± 3 |
| C=NC(N=C)C1(N)CS1 | 81 ± 3 |
| C=NC1=NCC1(N)CS | 86 ± 3 |

| isomer | energy |
|---|---|
| C[C@]1(P)CN(C=O)[Si@@]12N[SiH2]2 | 0 |
| CC(=P)CN(C=O)[SiH]1N[SiH2]1 | 41 ± 3 |
| CC(P)CN(C=O)[Si]#[N+][SiH2-] | 61 ± 3 |
| C[C@](P)(CN=C=O)[Si@H]1N[SiH2]1 | 72 ± 3 |

| isomer | energy |
|---|---|
| C[C@H]1[C@H](Cl)CO[C@H]1N | 0 |
| C[C@H]1CO[C@@H](N)[C@@H]1Cl | 1 ± 2 |
| C[C@H]1CO[C@H](Cl)[C@H]1N | 9 ± 2 |
| C=C(C)[C@@H](Cl)[C@H](N)O | 29 ± 2 |
| CC(CO)/C(Cl)=C/N | 36 ± 2 |
| C[C@@H](CO)[C@@H](Cl)C=N | 46 ± 2 |

| isomer | energy |
|---|---|
| C=C1CCCC(Cl)=N1 | 0 |
| CC1=NC(Cl)=CCC1 | 7 ± 2 |
| Cl[C@H]1CC[C@H]2CC2=N1 | 163 ± 2 |

| isomer | energy |
|---|---|
| Cc1ccc(O)cc1 | 0 |
| C/C=C(/C)C=C=C=O | 245 ± 2 |
| CC1=CCC(O)=C=C1 | 294 ± 2 |
| CC1=CC#CCC1O | 379 ± 2 |